Computed reactions, easiest found (electronic energies, gas phase; reactants and products apart)

**CCCO/C(C)=C/CN**
  C=CC.CC(=O)CCN   activation energy 204 ± 3 kJ/mol   ΔE +11 ± 3 kJ/mol  (loss of propene)
  C=CC(=C)OCCC.N   activation energy 224 ± 3 kJ/mol   ΔE +48 ± 3 kJ/mol  (loss of ammonia)
  CCCO[C@H](C)[C@H]1CN1   activation energy 361 ± 3 kJ/mol   ΔE +57 ± 3 kJ/mol


**CC/C=C1\CC1N=O**
  CC/C=C1/C=NOC1   activation energy 114 ± 9 kJ/mol   ΔE -181 ± 2 kJ/mol  ([1,3] shift of a group)
  C=C1C=NOC1CC   activation energy 143 ± 2 kJ/mol   ΔE -190 ± 2 kJ/mol  ([3,3] sigmatropic shift)
  CC/C=C1\C\C1=N\O   activation energy 265 ± 3 kJ/mol   ΔE -10 ± 2 kJ/mol  ([1,3] hydrogen shift)


**CC[C@](C)(Cl)[C@@H](O)F**
  CCC(C)(Cl)C=O.F   activation energy 193 ± 2 kJ/mol   ΔE +52 ± 2 kJ/mol  (loss of hydrogen fluoride)
  C/C=C(/C)C(O)F.Cl   activation energy 226 ± 2 kJ/mol   ΔE +90 ± 2 kJ/mol  (loss of hydrogen chloride)
  C=C(CC)C(O)F.Cl   activation energy 243 ± 2 kJ/mol   ΔE +93 ± 2 kJ/mol  (loss of hydrogen chloride)
  CC/C(C)=C(/O)F.Cl   activation energy 258 ± 2 kJ/mol   ΔE +97 ± 2 kJ/mol  (loss of hydrogen chloride)
  CC[C@@](C)(O)[C@@H](F)Cl   activation energy 284 ± 2 kJ/mol   ΔE +35 ± 2 kJ/mol
  CC[C@H](CCl)[C@@H](O)F   activation energy 288 ± 3 kJ/mol   ΔE +21 ± 2 kJ/mol
  CCC(C)Cl.O=CF   activation energy 386 ± 2 kJ/mol   ΔE +41 ± 2 kJ/mol


**CC(O)(F)S.O=C1PCC1Cl**
  C[C@](O)(F)SC(=O)[C@@H](Cl)CP   activation energy 158 ± 3 kJ/mol   ΔE -103 ± 3 kJ/mol
  C[C@](F)(S)OC(=O)[C@@H](Cl)CP   activation energy 190 ± 3 kJ/mol   ΔE -89 ± 3 kJ/mol
  C[C@](O)(F)SPC[C@H](Cl)C=O   activation energy 233 ± 4 kJ/mol   ΔE -117 ± 3 kJ/mol
  C[C@](F)(S)OPC[C@H](Cl)C=O   activation energy 239 ± 3 kJ/mol   ΔE -78 ± 3 kJ/mol